Easiest reactions found, calculated (gas phase, no zero-point energy; reactants and products apart; closed-shell steps only)

Reactions of COCC1C(=O)NC(=O)C1=[SH+]
* O=C1NC(=O)C2[SH+]COCC12, reaction energy -0.42 ± 0.03 eV, Ea = 0.80 ± 0.03 eV
* COCC1C(=[SH+])C(=O)N=C1O, reaction energy 0.54 ± 0.03 eV, Ea = 2.36 ± 0.03 eV  ([1,3] hydrogen shift)
* C[NH+]1C(=O)C2COC2(S)C1=O, reaction energy 0.72 ± 0.03 eV, Ea = 3.03 ± 0.04 eV

* * *

Reactions of C=NC1CS1.OC1CC1=C=S
* O[C@@H]1C[C@@H]1C(=S)C/N=C1\CS1, reaction energy -1.47 ± 0.03 eV, Ea = 1.70 ± 0.03 eV  (addition)

* * *

Reactions of CC1OCC(=N)N1C=O
* CC(/N=C/O)OCC#N, reaction energy 0.73 ± 0.03 eV, Ea = 1.68 ± 0.03 eV
* C=COCC(=N)/N=C/O, reaction energy 1.24 ± 0.03 eV, Ea = 2.57 ± 0.03 eV
* C=CN(C=O)C(=N)CO, reaction energy 0.77 ± 0.03 eV, Ea = 3.20 ± 0.03 eV
* CC(/N=C\O)OC=C=N, reaction energy 1.97 ± 0.03 eV, Ea = 3.45 ± 0.03 eV
* CC(NC=O)OCC#N, reaction energy 0.18 ± 0.03 eV, Ea = 3.65 ± 0.03 eV
* COC(C)N(C#N)C=O, reaction energy 0.61 ± 0.03 eV, Ea = 4.57 ± 0.03 eV

* * *

Reactions of CO[C@@]1(C)B(C)CC[C@@H]1C
* C=C1B(C)CCC1C.CO, reaction energy 0.52 ± 0.03 eV, Ea = 2.80 ± 0.03 eV  (loss of methanol)
* C=C(C)C1(C)[O+](C)[B-]1(C)C, reaction energy 0.66 ± 0.03 eV, Ea = 3.90 ± 0.09 eV